Calculated relative energies of isomers, eV (gas phase, no zero-point energy; best shapes found)

| isomer | energy |
|---|---|
| CC1=NCNCC1(O)C=O | 0.00 |
| CC1=NO[C@H]2CNC[C@@]12O | 0.93 ± 0.03 |
| C=NC[C@@H]1ON=C(C)[C@H]1O | 1.60 ± 0.03 |
| C/C1=N/OCCNCC1=O | 1.70 ± 0.03 |
| C=C1NO[C@H]2CNC[C@@]12O | 1.75 ± 0.03 |
| C=NCC1ONC(C)=C1O | 2.19 ± 0.03 |

| isomer | energy |
|---|---|
| CN=C=CC(=O)C(=O)SC | 0.00 |
| CSC1(O)CN=C=CC1=O | 1.21 ± 0.03 |
| CSC(=O)C/N=C1C=C/1O | 1.41 ± 0.03 |
| CSC1(O)CN=C=C=C1O | 2.64 ± 0.03 |

| isomer | energy |
|---|---|
| CC#CCC/C=C/C | 0.00 |
| CC#CCC/C=C\C | 0.05 ± 0.01 |
| C=C=C1CCC1CC | 0.31 ± 0.01 |

| isomer | energy |
|---|---|
| O=C=NC(=O)N=S | 0.00 |
| O=C=NC(=S)N=O | 1.24 ± 0.09 |
| O=C=NC#S#[N+][O-] | 2.96 ± 0.09 |

| isomer | energy |
|---|---|
| C=COCBF | 0.00 |
| FC1CBCO1 | 0.74 ± 0.02 |
| FC1=[O+]C[BH2-]C1 | 1.87 ± 0.02 |
| B=CC(F)OC | 2.59 ± 0.02 |
| B=COC(C)F | 2.90 ± 0.02 |

| isomer | energy |
|---|---|
| CC1(Br)CC=CCO1 | 0.00 |
| BrCC1CC=CCO1 | 0.27 ± 0.02 |
| C/C(Br)=C/C=C\CO | 0.68 ± 0.02 |
| C/C(Br)=C\C=C/CO | 0.73 ± 0.03 |
| C=C(Br)C/C=C\CO | 0.92 ± 0.02 |